Isomers, calculated energies in kcal/mol (gas phase, no zero-point energy; best shapes found; ±0.5 kcal/mol)

CC[C@]1(Cl)S[C@]1(C)Cl  0.0
C/C=C(\Cl)C(C)(S)Cl  4.1
C=C(Cl)C(S)(Cl)CC  6.0

C[C@H](Cl)[C@]1(C)CS1  0.0
C/C(=C/S)C(C)Cl  3.4
C/C(Cl)=C(/C)CS  4.3
C=C(C)C(C)(S)Cl  6.8